Easiest computed reactions found for SCCCl, by partner (electronic energies, gas phase; reactants and products apart; closed-shell steps only; ±0.4 kcal/mol)

- methanol → COCCCl.S (barrier 68.6 kcal/mol, reaction energy 4.9 kcal/mol)
- formonitrile oxide → O/N=C\SCCCl (barrier 16.7 kcal/mol, reaction energy -34.0 kcal/mol)
- hydrogen cyanide → N=CSCCCl (barrier 53.9 kcal/mol, reaction energy -12.3 kcal/mol)
- silane → [H][H].[SiH3]SCCCl (barrier 50.9 kcal/mol, reaction energy -8.5 kcal/mol)
- nitrone → C=NC.OSCCCl (barrier 43.9 kcal/mol, reaction energy -21.1 kcal/mol)
- N,N-dimethylvinylamine → CC(SCCCl)N(C)C (barrier 24.8 kcal/mol, reaction energy -18.5 kcal/mol)
- 1-methoxybutadiene → C/C=C\[C@H](OC)[C@H](S)CCl (barrier 51.0 kcal/mol, reaction energy -17.0 kcal/mol)
- hydroxyborane → OBSCCCl.[H][H] (barrier 27.2 kcal/mol, reaction energy -14.1 kcal/mol)
- hydrogen bromide → Cl.SCCBr (barrier 57.0 kcal/mol, reaction energy -2.5 kcal/mol)